Isomers by computed energy, kJ/mol (gas phase, electronic energies; best shapes found; ±3 kJ/mol)

isomer,energy
COC(C)(CCl)N(S)CN,0
CON(CN)C(C)(S)CCl,85
CO[NH+](CN)C(C)([S-])CCl,155

isomer,energy
C=C1[C@@H](F)CC[C@H]1OC,0
COC1CC/C1=C(\C)F,70
CO[C@@H]1CC[C@@H]1/C=C/F,87
CO[C@@H]1CC[C@@]12C[C@H]2F,128

isomer,energy
C#C/C=C\C=C\C(=O)Br,0
BrC1=CC2C=CC2=CO1,73
Br/C1=C/C=C\C=C=CO1,112
BrC1=CC2=C(C=C2)CO1,187

isomer,energy
C[C@@H]1CC=N[C@@H]1CCO,0
C=CN[C@@H]1CCO[C@H]1C,48
N=CCC/C=C/CCO,65
C=CC(CCO)/N=C/C,84
C=CNC(C=C)CCO,98

isomer,energy
O=C=C1CC(O)SC1=O,0
CC(=C=O)C(=O)SC=O,29
O=C=C(C=O)CC(O)=S,43
O=C=C(CC=O)C(O)=S,44
O=C=C(CC=O)C(=O)S,46
C=C(C=O)C(=O)SC=O,62

isomer,energy
N=C(C=O)NC(N)=O,0
N=C1N=C(N)OC1O,38
N=C(C=O)/N=C(\N)O,41
N=C(O)NC(=N)C=O,62
N=C(C=O)/N=C(/[NH3+])[O-],149
NC(=O)/N=C1\NC1O,167